Calculated reactions (gas phase, no zero-point energy; relative to separate molecules; closed-shell steps only; from a machine-learned potential)

Start: C=CCCNN.N/N=C/SS

| product | barrier (kcal/mol) | kind |
|---|---|---|
| C[C@@H](CCNN)[C@H](N=N)SS | 38.7 ± 0.8 | addition |
| CC(CCNN)SS/C=N/N | 40.3 ± 0.8 | addition |
| NNCCCCN/N=C/SS | 74.7 ± 0.8 | addition |


Start: CN/N=C(/N)C=O

| product | barrier (kcal/mol) | kind |
|---|---|---|
| C/N=N/C(N)=C\O | 10.4 ± 0.5 | [1,5] hydrogen shift |
| C/[NH+]=N/C([NH-])=C/O | 41.5 ± 2.1 | [1,4] hydrogen shift |
| CN1N=C(N)C1O | 46.8 ± 0.6 |  |
| CNNC(=N)C=O | 49.6 ± 0.5 | [1,3] hydrogen shift |


Start: C=C([C@H](C)CCC)[C@@H](C)F

| product | barrier (kcal/mol) | kind |
|---|---|---|
| C=CC(=C)C(C)CCC.F | 58.5 ± 0.7 | loss of hydrogen fluoride |
| C/C=C(\C)C(C)F.C=CC | 58.6 ± 0.7 | loss of propene |
| C[C@@H]1CCC[C@@]1(C)[C@@H](C)F | 92.2 ± 0.7 |  |


Start: C/C=C(\C)O[C@@H]1C(=N)[C@@H]1C

| product | barrier (kcal/mol) | kind |
|---|---|---|
| C/C=C\O/C(C)=C/C.[C-]#[NH+] | 42.1 ± 0.7 | retro-[2+1] cycloaddition |
| C/C=C\C(=N)C(C)C(C)=O | 47.9 ± 0.7 |  |
| CC(=O)[C@H](C)[C@@H](C)C=C=N | 49.6 ± 0.7 |  |
| C=C/C(N)=C/O/C(C)=C/C | 54.5 ± 0.7 |  |
| C/C=C(/C=N)O/C(C)=C/C | 74.7 ± 0.7 |  |
| C/C=C(\C)OC(C#N)CC | 80.4 ± 0.8 |  |


Start: CC(C)OOC(=O)/N=C1\CO1

| product | barrier (kcal/mol) | kind |
|---|---|---|
| CC(C)OOC1=NC(=O)CO1 | 13.9 ± 0.8 | [1,5] shift of a group |
| CC(C)OOCC(=O)N=C=O | 21.8 ± 0.8 |  |
| CC(C)=O.O=C(O)/N=C1\CO1 | 35.6 ± 0.8 | loss of acetone |
| COC(C)OC(=O)/N=C1\CO1 | 51.5 ± 0.8 |  |


Start: CC(=C=O)CC(=O)C1CC1

| product | barrier (kcal/mol) | kind |
|---|---|---|
| CC1C=C(C2CC2)OC1=O | 39.3 ± 0.5 |  |
| C=C1CC(C2CC2)OC1=O | 65.7 ± 0.4 |  |
| C=C(C)C=O.O=C=C1CC1 | 85.2 ± 0.4 |  |
| C1CC1.CC(=C=O)C=C=O | 89.0 ± 0.4 |  |